Calculated barriers (gas phase, no zero-point energy; relative to the pair in contact; ±2 kJ/mol)

reactant: O=[N+]=O.[SiH3]CCBr
product: O=[N+](CCBr)O[SiH3]
barrier: 121 kJ/mol

reactant: C=[OH+].CC(C)Br
product: C.C[C+](Br)CO
barrier: 211 kJ/mol

reactant: C=[OH+].CC(C)C(C)Br
product: C.C=O.CC(C)[CH+]Br
barrier: 187 kJ/mol

reactant: C=[OH+].CC(C)C(C)Br
product: CC(C)C(Br)CC=[OH+].[H][H]
barrier: 207 kJ/mol